Calculated reaction energies (gas phase, no zero-point energy; relative to separate molecules; products in contact; closed-shell steps only; ±0.7 kcal/mol)

CC(C)(C)[SH+]Cc1cccs1
* C.CC(C)=[S+]Cc1cccs1, ΔE +10.6 kcal/mol
C1[SiH2][C@@H]2S[C@H]12.C=CC(=S)NN
* C/C=C(/NN)S[Si@H]1C[C@H]2S[C@H]21, ΔE -31.2 kcal/mol
* NN/C(S)=C\C[Si@@H]1C[C@H]2S[C@H]21, ΔE -11.1 kcal/mol
* NN/C(S)=C\C[Si@H]1C[C@H]2S[C@H]21, ΔE -13.7 kcal/mol
C/N=C(C)/C(C)=C/N
* CC1=C(C)N(C)C1N, ΔE +15.8 kcal/mol
* C/N=C(\C)C(C)C=N, ΔE +3.1 kcal/mol
* C/N=C1\CC1(C)CN, ΔE +27.2 kcal/mol
* C=N/C(C)=C(\C)CN, ΔE +11.8 kcal/mol